Computed reactant, transition state and product (electronic energies, gas phase; ±0.6 kcal/mol)

C#CCC1=CC(=O)NC1=O.O=N[O-] → C#CCC1(ON=O)C=C([O-])NC1=O (addition)

Reactant (Å):
O 0.36 -0.77 -2.55
C 0.41 -0.91 -1.35
N 0.57 -2.11 -0.67
C 0.74 -1.90 0.70
O 0.94 -2.77 1.52
C 0.69 -0.43 0.89
C 0.47 0.15 -0.30
C 0.21 1.57 -0.67
C 0.58 2.52 0.37
C 0.89 3.30 1.24
H 0.47 -3.01 -1.08
H 0.76 0.04 1.86
H -0.86 1.64 -0.88
H 0.74 1.80 -1.60
H 1.15 3.99 2.01
O -2.08 -0.42 -0.64
N -2.18 -1.06 0.45
O -3.33 -1.23 0.90

Transition state (Å), 11 kcal/mol above it:
O -0.20 -0.94 -2.47
C 0.07 -1.07 -1.29
N 0.47 -2.20 -0.65
C 0.98 -1.90 0.67
O 1.52 -2.78 1.33
C 0.75 -0.52 0.88
C 0.06 0.02 -0.22
C 0.31 1.41 -0.76
C 0.35 2.43 0.28
C 0.41 3.27 1.14
H 0.68 -3.06 -1.12
H 0.99 -0.00 1.79
H -0.46 1.66 -1.50
H 1.26 1.40 -1.29
H 0.45 4.00 1.91
O -1.64 0.23 -0.01
N -2.14 -0.82 0.64
O -3.33 -0.72 0.83

Product (Å), at 10 kcal/mol:
O -0.57 -1.02 -2.32
C -0.07 -1.11 -1.21
N 0.62 -2.12 -0.67
C 1.08 -1.85 0.69
O 1.76 -2.72 1.26
C 0.63 -0.57 1.00
C -0.11 -0.00 -0.12
C 0.38 1.31 -0.73
C 0.39 2.42 0.22
C 0.41 3.34 1.01
H 0.78 -3.00 -1.13
H 0.87 -0.05 1.91
H -0.25 1.56 -1.58
H 1.40 1.14 -1.09
H 0.41 4.13 1.71
O -1.55 0.33 0.15
N -2.26 -0.81 0.40
O -3.39 -0.57 0.68

Changing bonds at start, saddle and product (Å; atoms numbered as listed): C7–O16 2.63, 1.72, 1.50


CO[C@H]1CO[C@H](C)CO1 → C=CCOC(CO)OC

Reactant (Å):
C -1.94 -2.02 -1.78
O -0.65 -1.45 -1.86
C -0.22 -0.92 -0.66
C 1.21 -0.45 -0.83
O 1.66 0.17 0.36
C 0.84 1.27 0.71
C 1.40 1.86 1.99
C -0.59 0.80 0.87
O -1.05 0.18 -0.32
H -1.99 -2.77 -0.98
H -2.70 -1.26 -1.60
H -2.13 -2.50 -2.74
H -0.29 -1.66 0.15
H 1.86 -1.29 -1.03
H 1.24 0.25 -1.67
H 0.87 2.01 -0.10
H 1.38 1.11 2.78
H 0.81 2.72 2.30
H 2.43 2.17 1.84
H -1.26 1.64 1.07
H -0.64 0.09 1.71

Transition state (Å), 72 kcal/mol above it:
C -1.98 -1.97 -1.51
O -0.62 -1.58 -1.66
C -0.16 -0.82 -0.61
C 1.33 -0.63 -0.80
O 1.79 0.41 0.04
C 0.68 1.75 0.78
C 1.32 1.64 2.03
C -0.67 1.14 0.58
O -0.82 0.44 -0.63
H -2.13 -2.51 -0.58
H -2.64 -1.10 -1.54
H -2.21 -2.62 -2.35
H -0.38 -1.30 0.36
H 1.86 -1.56 -0.57
H 1.51 -0.38 -1.84
H 0.98 2.50 0.06
H 1.87 0.57 1.27
H 0.74 1.22 2.85
H 2.08 2.36 2.30
H -1.42 1.94 0.58
H -0.89 0.47 1.43

Product (Å), at 19 kcal/mol:
C -1.84 -1.86 -0.81
O -0.53 -1.69 -1.32
C 0.18 -0.68 -0.68
C 1.56 -0.69 -1.30
O 2.43 0.25 -0.70
C 0.31 1.83 1.05
C 0.52 1.62 2.35
C -0.84 1.24 0.30
O -0.44 0.57 -0.88
H -1.81 -2.09 0.26
H -2.45 -0.97 -0.98
H -2.28 -2.70 -1.34
H 0.23 -0.88 0.40
H 1.96 -1.71 -1.23
H 1.46 -0.42 -2.34
H 0.98 2.45 0.48
H 2.52 0.04 0.23
H -0.14 0.99 2.93
H 1.35 2.08 2.87
H -1.51 2.03 -0.04
H -1.41 0.57 0.96

Changing bonds at start, saddle and product (Å; atoms numbered as listed): O5–C6 1.42, 1.89, 3.17; C7–H17 1.09, 1.42, 3.31; O5–H17 2.62, 1.25, 0.96